Calculated reactions (electronic energies, gas phase; relative to separate molecules; closed-shell steps only; machine-learned potential)

Reactant: CC1(N)CCCNC1
Product: C=C1CCCNC1.N
Barrier: 315 ± 2 kJ/mol

Reactant: CC1(N)CCCNC1
Product: C=CCC(C)(N)CN
Barrier: 315 ± 2 kJ/mol

Reactant: CC1(N)CCCNC1
Product: C=NCCC[C-](C)[NH3+]
Barrier: 344 ± 2 kJ/mol

Reactant: CC1(N)CCCNC1
Product: C.N=C1CCCNC1
Barrier: 384 ± 9 kJ/mol

Reactant: CC1(N)CCCNC1
Product: CCCNCC(C)=N
Barrier: 419 ± 2 kJ/mol

Reactant: CC1(N)CCCNC1
Product: C=NCC(C)(N)CC
Barrier: 460 ± 2 kJ/mol

Reactant: CC1(N)CCCNC1
Product: NCC1CCCNC1
Barrier: 512 ± 2 kJ/mol


Reactant: CC(F)/C=C(/BO)CON
Product: C=C(BO)CC(C)F.N=O
Barrier: 200 ± 3 kJ/mol


Reactant: N=C1C=C1N=O.NCC(O)CCl
Product: N=C1/C(=N/O)[C@@H]1NC[C@@H](O)CCl
Barrier: 22 ± 4 kJ/mol


Reactant: C/C(O)=C(\C)C#CNS
Product: CC(=O)C(C)=C=CNS
Barrier: 142 ± 3 kJ/mol


Reactant: C=C(C)C(F)CNC
Product: C=NC.CC(C)=CF
Barrier: 231 ± 2 kJ/mol

Reactant: C=C(C)C(F)CNC
Product: C=C(C)/C=C\NC.F
Barrier: 263 ± 2 kJ/mol

Reactant: C=C(C)C(F)CNC
Product: C=C(C)CF.C=NC
Barrier: 461 ± 2 kJ/mol


Reactant: CCN(C#[NH+])[BH-](C)C
Product: CCN(C=N)B(C)C
Barrier: 57 ± 2 kJ/mol

Reactant: CCN(C#[NH+])[BH-](C)C
Product: C=C.C[BH-](C)N=C=[NH2+]
Barrier: 210 ± 2 kJ/mol

Reactant: CCN(C#[NH+])[BH-](C)C
Product: CB(C)N=C=N.CC
Barrier: 264 ± 3 kJ/mol


Reactant: C/C(O)=C1/C=CCC(C)N1C
Product: C/C(O)=C1/[C@@H]2CC[C@@H](C2)N1C
Barrier: 293 ± 9 kJ/mol


Reactant: [SiH3]CN1CN1
Product: C=NCN[SiH3]
Barrier: 122 ± 1 kJ/mol

Reactant: [SiH3]CN1CN1
Product: [CH2-]/[NH+]=N/C[SiH3]
Barrier: 187 ± 2 kJ/mol

Reactant: [SiH3]CN1CN1
Product: [CH2-][N+](=[SiH2])CN
Barrier: 216 ± 9 kJ/mol

Reactant: [SiH3]CN1CN1
Product: NC/N=C/[SiH3]
Barrier: 233 ± 2 kJ/mol